Isomers by computed energy, kcal/mol (gas phase, electronic energies; best shapes found; ±0.6 kcal/mol)

| isomer | energy |
|---|---|
| CN/C(N)=N/OC(C)O | 0.0 |
| C/N=C(\N)NOC(C)O | 9.7 |
| C[NH2+]C(=N)[N-]OC(C)O | 36.7 |
| C/N=C(/[NH3+])[N-]OC(C)O | 37.5 |

| isomer | energy |
|---|---|
| CC(=C/C(N)=O)/C=C/[Si](C)(C)C | 0.0 |
| C[Si](C)(C)[C@@H]1C[C@H]2C[C@H]2C(=O)N1 | 0.3 |
| C[Si](C)(C)/C=C/[C@H]1C[C@H]1C(N)=O | 9.1 |

| isomer | energy |
|---|---|
| CC(=O)O/C=C/C1C=CCC1 | 0.0 |
| C=C/C=C\C=C\COC(C)=O | 10.1 |
| C=C/C=C\[C@H]1C[C@@H]1OC(C)=O | 22.1 |
| C/C=C\C=C1\CC1OC(C)=O | 30.2 |
| C/C=C\[C@@H]1[C@H]2[C@H](OC(C)=O)[C@@H]12 | 43.3 |

| isomer | energy |
|---|---|
| N/C(F)=N\C=C/C#CCO | 0.0 |
| N/C(F)=N/C=C\C#CCO | 0.7 |
| NC1(F)N=CC=C=C1CO | 22.4 |